[3+2] cycloaddition, calculated barrier (gas phase, no zero-point energy; relative to separate molecules; from a machine-learned potential, ±0.8 kcal/mol)

barrier in kcal/mol
O=[O+][O-].OCCc1ccccn1 → OCCC1=C[C@@H]2OOO[C@@H]2C=N1: 16.8
O=[O+][O-].Oc1ccccn1 → OC1=C[C@@H]2OOO[C@@H]2C=N1: 14.0
C=Cc1ccccn1.O=[O+][O-] → C=C[C@@]12N=CC=C[C@@H]1OOO2: 13.2
C#[N+][O-].N#Cc1ccccn1 → c1ccc(-c2ncno2)nc1: 15.0